Calculated reactions and barriers (gas phase, electronic energies; reactants and products apart; closed-shell steps only)

CSC(=[CH2:1])[NH2:2]>>CSC([CH3:1])=[NH:2]
broken N2-H3; formed C1-H3
barrier 243 ± 1 kJ/mol, ΔE = -36 ± 2 kJ/mol

C=C([NH2:1])[S:2]C>>C=C([NH-:1])[SH+:2]C
broken N1-H3; formed S2-H3
barrier 261 ± 1 kJ/mol, ΔE = 229 ± 2 kJ/mol

NC(=[CH2:1])[S:2][CH3:3]>>NC([CH2:1][CH3:3])=[S:2]
broken S2-C3; formed C1-C3
barrier 300 ± 9 kJ/mol, ΔE = -75 ± 1 kJ/mol

C[S:3][C:2](N)=[CH2:1]>>C[SH:3].N[C:2]#[CH:1]
broken C1-H4, C2-S3; formed S3-H4
barrier 339 ± 2 kJ/mol, ΔE = 177 ± 1 kJ/mol

---

CC(=[CH2:1])[CH2:2][C:3](=O)/N=[CH:4]\F>>CC([CH2:1][CH:4](F)N=[C:3]=O)=[CH2:2]
broken C2-C3; formed C1-C4
barrier 103 ± 3 kJ/mol, ΔE = -44 ± 3 kJ/mol

O=C(CC(=[CH2:1])[CH3:2])/[N:3]=[CH:4]\F>>O=C1CC(=[CH2:2])[CH2:1][N:3]1[CH2:4]F
broken C2-H5; formed C1-N3, C4-H5
barrier 268 ± 3 kJ/mol, ΔE = -64 ± 3 kJ/mol

C=C(C)[CH2:1]C(/N=[CH:3]\F)=[O:2]>>C=C(C)[CH:1]1/C(=N\[CH2:3]F)[O:2]1
broken C1-H4; formed C1-O2, C3-H4
barrier 293 ± 3 kJ/mol, ΔE = 142 ± 3 kJ/mol

---

C1SC1[N:2]=[CH2:1].ClC1C([OH:3])=[CH:4]1>>Cl[C@H]1C(=[O:3])[C@H:4]1[CH2:1][NH:2][C@@H]1CS1
broken O3-H5; formed C1-C4, N2-H5
barrier 28 ± 3 kJ/mol, ΔE = -132 ± 3 kJ/mol

C1SC1[N:2]=[CH2:1].ClC1C([OH:3])=[CH:4]1>>Cl[C@H]1C(=[O:3])[C@@H:4]1[CH2:1][NH:2][C@@H]1CS1
broken O3-H5; formed C1-C4, N2-H5
barrier 53 ± 3 kJ/mol, ΔE = -144 ± 3 kJ/mol

C1=C([OH:1])[CH:2]1[Cl:3].C=NC1CS1>>C1=[CH:2]C1=[O:1].C=NC1CS1.[ClH:3]
broken O1-H4, C2-Cl3; formed Cl3-H4
barrier 69 ± 3 kJ/mol, ΔE = 20 ± 3 kJ/mol

C1SC1[N:2]=[CH2:1].OC1=[CH:3][CH:4]1Cl>>OC1=[C:4](Cl)[C@H:3]1[N:2]([C@@H]1CS1)[CH3:1]
broken C4-H5; formed C1-H5, N2-C3
barrier 162 ± 3 kJ/mol, ΔE = -49 ± 3 kJ/mol